[R]C(C)N=[N+]=[N-]: computed barriers against R (electronic energies, gas phase; lowest routes found; machine-learned potential, ±0.6 kcal/mol)

R = trifluoromethyl: CC(N=[N+]=[N-])C(F)(F)F → C=CC(F)(F)F.[N-]=[N+]=N

barrier, kcal/mol
CC(N=[N+]=[N-])N(C)C → C=CN(C)C.[N-]=[N+]=N: 29
CC(N=[N+]=[N-])[Si](C)(C)C → C=C[Si](C)(C)C.[N-]=[N+]=N: 40
CC(N=[N+]=[N-])c1ccco1 → C=Cc1ccco1.[N-]=[N+]=N: 41
CC(N=[N+]=[N-])c1cccs1 → C=Cc1cccs1.[N-]=[N+]=N: 42
COC(C)N=[N+]=[N-] → C=COC.[N-]=[N+]=N: 42
CSC(C)N=[N+]=[N-] → C=CSC.[N-]=[N+]=N: 42
CC(N=[N+]=[N-])c1ccc(Cl)cc1 → C=Cc1ccc(Cl)cc1.[N-]=[N+]=N: 42
CC(=O)C(C)N=[N+]=[N-] → C=CC(C)=O.[N-]=[N+]=N: 42
CC(N=[N+]=[N-])c1ccc(C(F)(F)F)cc1 → C=Cc1ccc(C(F)(F)F)cc1.[N-]=[N+]=N: 43
C=C(C)C(C)N=[N+]=[N-] → C=CC(=C)C.[N-]=[N+]=N: 43
CC#CC(C)N=[N+]=[N-] → C=CC#CC.[N-]=[N+]=N: 43
CC(N=[N+]=[N-])c1ccncc1 → C=Cc1ccncc1.[N-]=[N+]=N: 43
CC(C=O)N=[N+]=[N-] → C=CC=O.[N-]=[N+]=N: 43
CC(O)N=[N+]=[N-] → C=CO.[N-]=[N+]=N: 43
C#CC(C)N=[N+]=[N-] → C#CC=C.[N-]=[N+]=N: 44
COC(=O)C(C)N=[N+]=[N-] → C=CC(=O)OC.[N-]=[N+]=N: 44
CC(N=[N+]=[N-])C1CC1 → C=CC1CC1.[N-]=[N+]=N: 44
CC(N=[N+]=[N-])C(N)=O → C=CC(N)=O.[N-]=[N+]=N: 44
CC(N=[N+]=[N-])Oc1ccccc1 → C=COc1ccccc1.[N-]=[N+]=N: 45
CC(C)N=[N+]=[N-] → C=CC.[N-]=[N+]=N: 45
CCC(C)N=[N+]=[N-] → C=CCC.[N-]=[N+]=N: 45
C[C@H](N=[N+]=[N-])[C@H]1CO1 → C=CC1CO1.[N-]=[N+]=N: 45
CC(S)N=[N+]=[N-] → C=CS.[N-]=[N+]=N: 45
CC(C)C(C)N=[N+]=[N-] → C=CC(C)C.[N-]=[N+]=N: 45
CC(=O)CC(C)N=[N+]=[N-] → C=CCC(C)=O.[N-]=[N+]=N: 45
CC(CCl)N=[N+]=[N-] → C=CCCl.[N-]=[N+]=N: 46
CC(CCO)N=[N+]=[N-] → C=CCCO.[N-]=[N+]=N: 46
C#CCC(C)N=[N+]=[N-] → C#CCC=C.[N-]=[N+]=N: 46
CC(N=[N+]=[N-])B(O)O → C=CB(O)O.[N-]=[N+]=N: 46
CC(CF)N=[N+]=[N-] → C=CCF.[N-]=[N+]=N: 46
CC(CN)N=[N+]=[N-] → C=CCN.[N-]=[N+]=N: 47
CC(CC#N)N=[N+]=[N-] → C=CCC#N.[N-]=[N+]=N: 47
COCC(C)N=[N+]=[N-] → C=CCOC.[N-]=[N+]=N: 47
CC(CO)N=[N+]=[N-] → C=CCO.[N-]=[N+]=N: 48
CC(=O)OC(C)N=[N+]=[N-] → C=COC(C)=O.[N-]=[N+]=N: 48
CC(N=[N+]=[N-])C(F)(F)F → C=CC(F)(F)F.[N-]=[N+]=N: 49
CC(Cl)N=[N+]=[N-] → C=CCl.[N-]=[N+]=N: 50
CC(F)N=[N+]=[N-] → C=CF.[N-]=[N+]=N: 52
CC(N=[N+]=[N-])S(C)(=O)=O → C=CS(C)(=O)=O.[N-]=[N+]=N: 52